Computed reactions and their energies (gas phase, no zero-point energy; products apart; ±0.7 kcal/mol)

Reactions of C[C@]12C[C@@]1(C#N)OCS2

| product | reaction energy (kcal/mol) |
|---|---|
| C=C(C#N)C(C)=S.C=O | 14 |
| C=C1CC(=C=N)OCS1 | 20 |
| CC1(SCO)C=C1C#N | 31 |
| CC1=CC1(C#N)OCS | 31 |